Calculated reactions, lowest barriers found (gas phase, no zero-point energy; relative to separate molecules; closed-shell steps only; ±0.5 kcal/mol)

reaction, reaction energy, barrier (kcal/mol)
O=C=NCB(O)O -> OB1CN=C(O)O1 | 8.2 | 56.2
O=C=NCB(O)O -> OB(O)OC1=NC1 | 18.7 | 60.3
O=C=NCB(O)O -> O=C1NCB(O)O1 | -10.0 | 60.5
O=C=NCB(O)O -> O=C1NC1B(O)O | 34.3 | 79.3
O=C=NCB(O)O -> O=C/N=C\B(O)O | 21.5 | 90.5
O=C=NCB(O)O -> N#COCB(O)O | 26.8 | 94.2
O=C=NCB(O)O -> OB(O)C1N=C1O | 43.4 | 98.6
CN=C=O.CN=[N+]=[N-] -> Cn1nnn(C)c1=O | -30.5 | 24.7
CN=C=O.CN=[N+]=[N-] -> Cn1nnc(=O)n1C | -7.3 | 43.5
CN=C=O.CN=[N+]=[N-] -> C/N=c1\nnn(C)o1 | 25.8 | 49.4
NCN=C=O.[SiH4] -> NCN([SiH3])C=O | -33.0 | 31.7
NCN=C=O.[SiH4] -> NC/N=C/O[SiH3] | -28.2 | 40.5
BC(=C)/C=C\C.NNC(F)F -> [BH2-]=C(/C=C\C)C[NH2+]NC(F)F | 18.8 | 20.7